Calculated barriers (electronic energies, gas phase; relative to separate molecules; closed-shell steps only; machine-learned potential)

{"reactant": "C1=C[C@@H]2CN[C@H]1O2", "reactions_kcal_mol": [{"product": "C=N.c1ccoc1", "barrier": 28.2, "error": 0.5, "type": "retro-[4+2] cycloaddition"}, {"product": "C1=C[C@@H]2O[C@@H]2NC1", "barrier": 52.9, "error": 2.1, "type": "[1,3] shift of a group"}, {"product": "O=CC1C=CCN1", "barrier": 56.2, "error": 0.5}, {"product": "[C-]1=C[C@@H]2C[NH2+][C@H]1O2", "barrier": 75.6, "error": 0.5, "type": "hydrogen shift"}]}

---

{"reactant": "BrC1=CNOC1.SC12C=C1C2", "reactions_kcal_mol": [{"product": "BrC1=C[N-]OC1.[SH+]=C1C=CC1", "barrier": 3.7, "error": 0.8}]}

---

{"reactant": "CCN(C)CCC=C=O", "reactions_kcal_mol": [{"product": "C=CC=C=O.CCNC", "barrier": 64.0, "error": 0.6}, {"product": "C=C.CNCCC=C=O", "barrier": 68.2, "error": 0.6, "type": "loss of ethylene"}, {"product": "C#CO.C=CN(C)CC", "barrier": 75.1, "error": 0.6}, {"product": "CN1CCC(C=O)CC1", "barrier": 75.7, "error": 0.6}]}

---

{"reactant": "C#CC(O)CCC(=O)F", "reactions_kcal_mol": [{"product": "C#CC(O)CC=C=O.F", "barrier": 66.0, "error": 0.7, "type": "loss of hydrogen fluoride"}, {"product": "OC1=C=COC(F)CC1", "barrier": 69.4, "error": 0.7}, {"product": "OC1=C=CC(O)(F)CC1", "barrier": 73.3, "error": 0.6}, {"product": "C=C1OC1CCC(=O)F", "barrier": 78.2, "error": 0.6}]}

---

{"reactant": "C=NC1CC=CC(C)=C1S", "reactions_kcal_mol": [{"product": "CC1=C2SCNC2CC=C1", "barrier": 26.3, "error": 0.7}, {"product": "C=NC1=C(S)C(C)=CCC1", "barrier": 48.4, "error": 0.7, "type": "[1,5] hydrogen shift"}, {"product": "C=CC1CN=CC(S)=C1C", "barrier": 57.5, "error": 0.7, "type": "[3,3] sigmatropic shift"}, {"product": "C=NC1CCC=C(C)C1=S", "barrier": 60.9, "error": 0.7, "type": "[1,5] hydrogen shift"}]}

---

{"reactant": "NOCC(F)CO", "reactions_kcal_mol": [{"product": "F.NO/C=C\\CO", "barrier": 58.9, "error": 0.5, "type": "loss of hydrogen fluoride"}, {"product": "F.NOC/C=C\\O", "barrier": 64.7, "error": 0.5, "type": "loss of hydrogen fluoride"}, {"product": "C=C(F)CO.NO", "barrier": 73.9, "error": 0.5}, {"product": "NOCC(F)C=O.[H][H]", "barrier": 96.5, "error": 0.5, "type": "loss of hydrogen"}]}